Calculated reactions, lowest barriers found (electronic energies, gas phase; reactants and products apart)

reaction, reaction energy, barrier (kcal/mol)
C[BH-](C)/[NH+]=C(\C)[SiH3] -> CB(C)NC(C)[SiH3] | -34.4 ± 0.5 | 24.7 ± 0.5
C[BH-](C)/[NH+]=C(\C)[SiH3] -> C.C=C([SiH3])NBC | -10.8 ± 0.5 | 42.6 ± 0.5
C[BH-](C)/[NH+]=C(\C)[SiH3] -> CB(C)/N=C(/C)[SiH3].[H][H] | 2.7 ± 0.5 | 44.3 ± 0.5
C[BH-](C)/[NH+]=C(\C)[SiH3] -> C.CBN=C(C)[SiH3] | 13.7 ± 0.5 | 48.5 ± 0.5
C[BH-](C)/[NH+]=C(\C)[SiH3] -> C.CB/N=C(/C)[SiH3] | 12.2 ± 0.5 | 48.9 ± 0.5
C[BH-](C)/[NH+]=C(\C)[SiH3] -> CBNC(C)(C)[SiH3] | -26.6 ± 0.5 | 51.2 ± 2.1
C1=CCCSN=1.C=C(S)[SiH2]C -> C[SiH2]C1(S)CC2=CCCSN21 | -42.3 ± 0.8 | 6.1 ± 0.8
CCCC(C)(N)S -> CCCC(C)([NH3+])[S-] | 21.5 ± 0.5 | 31.2 ± 0.5
CCCC(C)(N)S -> CCCC(C)=N.S | 14.3 ± 0.5 | 40.7 ± 0.5
CCCC(C)(N)S -> CC/C=C(/C)N.S | 17.4 ± 0.5 | 41.0 ± 0.5
CCCC(C)(N)S -> CC/C=C(\C)N.S | 18.6 ± 0.5 | 76.0 ± 0.5
C=CP(C)OC=O -> C/P=C/COC=O | 18.7 ± 0.5 | 44.4 ± 0.5
C=CP(C)OC=O -> C=CP=C.O=CO | 33.0 ± 0.5 | 47.1 ± 0.5
C=CP(C)OC=O -> C/C=P/C.O=C=O | -2.4 ± 0.5 | 55.6 ± 0.5
C=CP(C)OC=O -> C=C=PC.O=CO | 40.0 ± 0.5 | 57.6 ± 0.5
C=CP(C)OC=O -> C=CPC.O=C=O | 0.4 ± 0.5 | 64.1 ± 0.6
C=CP(C)OC=O -> CP1O[C@H]2OC[C@H]21 | 29.3 ± 0.5 | 80.0 ± 0.5